Computed reactions, easiest found (electronic energies, gas phase; reactants and products apart)

# CC/C=C(\N)C(C)SC

| product | reaction energy (kJ/mol) | barrier (kJ/mol) | kind |
|---|---|---|---|
| C/C=C(\N)CCC.C=S | 121 ± 3 | 176 ± 3 |  |
| CCCC(=N)C(C)SC | -4 ± 3 | 294 ± 3 | [1,3] hydrogen shift |
| C.C=CC(=N)C(C)SC | 83 ± 3 | 303 ± 3 | loss of methane |

# C/C=C/N(C)C(C)(F)P

| product | reaction energy (kJ/mol) | barrier (kJ/mol) | kind |
|---|---|---|---|
| C/C=C/N(C)C(C)=P.F | 20 ± 3 | 133 ± 3 | loss of hydrogen fluoride |
| C/C=C/N=C(/C)P.CF | 61 ± 3 | 356 ± 3 | loss of fluoromethane |

# PCC(P)=S.PNCC=S

| product | reaction energy (kJ/mol) | barrier (kJ/mol) | kind |
|---|---|---|---|
| P=C(CP)SSCCNP | -114 ± 3 | 77 ± 3 | addition |

# C=C[C@@H](C)[C@@]1(C)C[C@H](Cl)O1

| product | reaction energy (kJ/mol) | barrier (kJ/mol) | kind |
|---|---|---|---|
| C=CC(C)C(=C)CC=O.Cl | 33 ± 3 | 193 ± 3 | loss of hydrogen chloride |
| C=CC(C)C(=C)C.O=CCl | 35 ± 3 | 217 ± 3 | retro-[2+2] cycloaddition |
| C=CC(C)C(C)=O.C=CCl | 41 ± 3 | 289 ± 3 | retro-[2+2] cycloaddition |
| C[C@@H]1CC[C@]2(Cl)C[C@@]1(C)O2 | -82 ± 3 | 430 ± 3 |  |

# N=NC1CCO1.O=C=C1C=NC1

| product | reaction energy (kJ/mol) | barrier (kJ/mol) | kind |
|---|---|---|---|
| NN([C@@H]1CCO1)[C@H]1N=CC1=C=O | -87 ± 4 | 160 ± 4 | addition |

# CN(C)N1OCC1(F)F

| product | reaction energy (kJ/mol) | barrier (kJ/mol) | kind |
|---|---|---|---|
| C[N+](C)=NC(F)(F)C[O-] | -4 ± 3 | 83 ± 3 | ring opening |
| C=C(F)F.CN(C)N=O | -4 ± 3 | 271 ± 9 | retro-[2+2] cycloaddition |
| CN1OCC(F)(F)N1C | -73 ± 3 | 329 ± 3 |  |